Calculated reactions (electronic energies, gas phase; reactants and products apart; closed-shell steps only; machine-learned potential)

COC(CN(C=O)[N:2]=[CH2:1])O[NH2:3] → COC1CN(C=O)[NH:2][CH2:1][NH:3]O1 (rearrangement): broken N3–H4; formed C1–N3, N2–H4; ΔE = -9.4 ± 0.8 kcal/mol, barrier 49.5 ± 0.8 kcal/mol

COC(C[N:3](C=[O:4])[N:2]=[CH2:1])ON → COC(C/[N:3]=C\[OH:4])ON.[CH:1]#[N:2] (loss of hydrogen cyanide): broken C1–H5, N2–N3; formed O4–H5; ΔE = -2.0 ± 0.8 kcal/mol, barrier 61.8 ± 0.8 kcal/mol

C=N[N:1](CC(OC)O[NH2:3])[CH:2]=O → C=N[NH:1]CC(OC)O[NH:3][CH:2]=O (rearrangement): broken N1–C2, N3–H4; formed N1–H4, C2–N3; ΔE = 2.3 ± 0.8 kcal/mol, barrier 62.4 ± 0.8 kcal/mol

COC(C[N:3](C=O)[N:2]=[CH2:1])ON → COC(C[NH:3]C=O)ON.[CH:1]#[N:2] (loss of hydrogen cyanide): broken C1–H4, N2–N3; formed N3–H4; ΔE = -16.7 ± 0.8 kcal/mol, barrier 72.1 ± 0.8 kcal/mol

* * *

CC[O:1][CH:2](CC)N[NH2:3] → CC/[CH:2]=[NH+]/[NH-:3].CC[OH:1] (loss of ethanol): broken O1–C2, N3–H4; formed O1–H4; ΔE = 33.1 ± 0.6 kcal/mol, barrier 48.4 ± 0.6 kcal/mol

CCC(NN)[O:3][CH2:2][CH3:1] → CCC(NN)[OH:3].[CH2:1]=[CH2:2] (loss of ethylene): broken C1–H4, C2–O3; formed O3–H4; ΔE = 16.6 ± 0.6 kcal/mol, barrier 75.0 ± 0.6 kcal/mol

CCO[CH:1](CC)[NH:2][NH2:3] → CCO[C:1](CC)=[NH:2].[NH3:3] (loss of ammonia): broken C1–H4, N2–N3; formed N3–H4; ΔE = -23.6 ± 0.6 kcal/mol, barrier 78.0 ± 0.6 kcal/mol

* * *

N#C[C:1]1([OH:2])CCN[O:3]1 → N#C[C:1](CCN[OH:3])=[O:2] (rearrangement): broken C1–O3, O2–H4; formed O3–H4; ΔE = 5.6 ± 0.6 kcal/mol, barrier 46.9 ± 0.6 kcal/mol

C1C[C:3]([C:2]#[N:1])([OH:4])ON1 → C1C[C:3](=[O:4])ON1.[NH+:1]#[C-:2] (fragmentation): broken C2–C3, O4–H5; formed N1–H5; ΔE = 17.9 ± 0.6 kcal/mol, barrier 48.5 ± 0.6 kcal/mol

N#C[C:1]1([OH:2])ONC[CH2:3]1 → N#C[C:1]1=[CH:3]CNO1.[OH2:2] (loss of water): broken C1–O2, C3–H4; formed O2–H4; ΔE = 18.5 ± 0.6 kcal/mol, barrier 70.5 ± 0.6 kcal/mol

N#C[C:1]1(O)[CH2:2]CN[O:3]1 → N#C/[C:1](O)=[CH:2]/CN[OH:3] (rearrangement): broken C1–O3, C2–H4; formed O3–H4; ΔE = 9.4 ± 0.6 kcal/mol, barrier 80.6 ± 2.1 kcal/mol

* * *

Cl/[CH:2]=C(/Br)C=[S:1] → Cl[CH:2]1C(Br)=C[S:1]1 (ring closure (ring of 4)): formed S1–C2; ΔE = -0.7 ± 0.4 kcal/mol, barrier 34.0 ± 2.0 kcal/mol

Cl/C=[C:2](\C=[S:1])[Br:3] → ClC=[C:2]=C[S:1][Br:3] ([1,3] shift of a group): broken C2–Br3; formed S1–Br3; ΔE = 10.8 ± 0.5 kcal/mol, barrier 54.6 ± 2.1 kcal/mol

Cl/C=[C:3](\[CH:2]=[S:1])[Br:4] → Cl/C=[C:3]1\[S:1][CH:2]1[Br:4] (rearrangement): broken C3–Br4; formed S1–C3, C2–Br4; ΔE = 4.8 ± 0.4 kcal/mol, barrier 55.0 ± 0.5 kcal/mol

S=C/[C:1]([Br:2])=[CH:3]\Cl → S=C[C:1]#[C:3]Cl.[BrH:2] (loss of hydrogen bromide): broken C1–Br2, C3–H4; formed Br2–H4; ΔE = 34.8 ± 0.4 kcal/mol, barrier 74.4 ± 0.4 kcal/mol

S=[CH:1]/[C:2](=C\Cl)[Br:3] → S=[C:1](/[CH:2]=C\Cl)[Br:3] (rearrangement): broken C1–H4, C2–Br3; formed C1–Br3, C2–H4; ΔE = -5.5 ± 0.4 kcal/mol, barrier 76.4 ± 0.4 kcal/mol

* * *

CCO[CH:4](C)[CH2:3][O:2]C(C)=[CH2:1] → CC([CH3:1])=[O:2].CCO[C:4](C)=[CH2:3] (loss of acetone): broken O2–C3, C4–H5; formed C1–H5; ΔE = -2.4 ± 0.4 kcal/mol, barrier 52.1 ± 0.4 kcal/mol

C=C(C)OC[CH:1]([CH3:2])[O:3]CC → C=C(C)OC[CH:1]=[CH2:2].CC[OH:3] (loss of ethanol): broken C1–O3, C2–H4; formed O3–H4; ΔE = 19.6 ± 0.4 kcal/mol, barrier 74.9 ± 0.4 kcal/mol

C=[C:1](C)[O:2][CH2:3]C(C)OCC → C=[CH:1]C.CCOC(C)[CH:3]=[O:2] (loss of propene): broken C1–O2, C3–H4; formed C1–H4; ΔE = 13.1 ± 0.4 kcal/mol, barrier 83.3 ± 0.4 kcal/mol

* * *

CSC1S[PH:3]1.O=c1os[c:2](O)[cH:1]1 → CS[C@H]1S[P:3]1[C@@:2]1(O)SOC(=O)[CH2:1]1 (addition): broken P3–H4; formed C1–H4, C2–P3; ΔE = -19.3 ± 0.8 kcal/mol, barrier 42.3 ± 0.9 kcal/mol

CSC1S[PH:3]1.Oc1c[c:2](=[O:1])os1 → CS[C@H]1S[P:3]1[O:1][C@@H:2]1C=C(O)SO1 (addition): broken P3–H4; formed O1–P3, C2–H4; ΔE = -5.5 ± 0.8 kcal/mol, barrier 52.2 ± 0.8 kcal/mol

* * *

C/C=C/C[C:1](C)([OH:2])[O:3]N → C/C=C/C[C:1](C)=[O:2].N[OH:3] (fragmentation): broken C1–O3, O2–H4; formed O3–H4; ΔE = 13.1 ± 0.6 kcal/mol, barrier 46.7 ± 0.6 kcal/mol

C/C=C/C[C:1](ON)([CH3:2])[OH:3] → C/C=C/C[C:1](ON)=[O:3].[CH4:2] (loss of methane): broken C1–C2, O3–H4; formed C2–H4; ΔE = -0.3 ± 0.6 kcal/mol, barrier 89.0 ± 0.6 kcal/mol

* * *

CO[CH:1]1C=NC(F)=C=[CH:2]1 → CO/[CH:1]=C/N=C(/F)C#[CH:2] (ring opening): broken C1–C2; ΔE = -21.3 ± 0.7 kcal/mol, barrier 16.7 ± 0.7 kcal/mol

COC1[CH:1]=C=C(F)N=[CH:2]1 → COC1[C:1]#CC(F)=N[CH2:2]1 ([1,5] hydrogen shift): broken C1–H3; formed C2–H3; ΔE = 1.1 ± 0.6 kcal/mol, barrier 45.0 ± 0.7 kcal/mol

COC1C=[C:1]=C(F)N=[CH:2]1 → CO[C@H]1C=[C:1]2C(F)=N[C@@H:2]12 (ring closure (ring of 4)): formed C1–C2; ΔE = 19.5 ± 0.7 kcal/mol, barrier 46.7 ± 0.6 kcal/mol